Computed activation energies (electronic energies, gas phase)

Start: CN1C[C@H](F)[C@]1(F)C=O

| product | barrier (kJ/mol) | kind |
|---|---|---|
| CN1CC(F)=C1C=O.F | 195 ± 3 | loss of hydrogen fluoride |
| CN1CC(F)C1=C=O.F | 215 ± 3 | loss of hydrogen fluoride |
| C=NCC(F)/C(F)=C\O | 221 ± 3 |  |
| C=NCC(F)/C(F)=C/O | 266 ± 3 |  |
| CN(CCF)C(F)=C=O | 267 ± 3 |  |
| C/N=C(\F)C=O.C=CF | 270 ± 9 | retro-[2+2] cycloaddition |

---

Start: CC1=C(C(O)F)C1

| product | barrier (kJ/mol) | kind |
|---|---|---|
| CC1=C(C=O)C1.F | 181 ± 2 | loss of hydrogen fluoride |
| C=C1C/C1=C/O.F | 230 ± 2 | loss of hydrogen fluoride |
| CC(=C=CO)CF | 269 ± 2 |  |
| CC(=C=CF)CO | 280 ± 2 |  |